Calculated reactions, lowest barriers found (gas phase, electronic energies; products apart; closed-shell steps only)

reaction, barrier, reaction energy (kJ/mol)
C[C@H]1NN[C@]1(C)F>>CC1=NNC1C.F,196 ± 2,41 ± 2
C[C@H]1NN[C@]1(C)F>>C=C1NNC1C.F,203 ± 2,85 ± 2
C[C@H]1NN[C@]1(C)F>>CC1=C(C)NN1.F,208 ± 2,78 ± 2
C=C1COCNC1=C>>C1NC2=C(CC2)CO1,199 ± 2,49 ± 2
C=C1COCNC1=C>>C=C(C)C(=C)NC=O,238 ± 3,-81 ± 2
C=C1COCNC1=C>>C=C1COCN=C1C,242 ± 2,-42 ± 2
C=C1COCNC1=C>>C=NC(=C)C(=C)CO,263 ± 2,38 ± 2
C=C1COCNC1=C>>CC12COCN=C1C2,379 ± 9,112 ± 2
CC1(N)NC12CC2>>CC(=N)C1(N)CC1,144 ± 2,-100 ± 2
CC1(N)NC12CC2>>CC1=NC12CC2.N,244 ± 2,103 ± 2
CC1(N)NC12CC2>>CCC1=NC1(C)N,350 ± 2,-55 ± 2
CC1(N)NC12CC2>>CC(N)(N)C1=CC1,359 ± 2,33 ± 2